Calculated reaction energies (gas phase, no zero-point energy; products apart, ions in contact; closed-shell steps only; ±0.5 kcal/mol)

reaction, reaction energy (kcal/mol)
CCC1(Cl)CCON1>>CCC1=NOCC1.Cl  3.6
CCC1(Cl)CCON1>>C/C=C1/CCON1.Cl  20.2
CCC1(Cl)CCON1>>CCC1=CCON1.Cl  20.6
CCC1(Cl)CCON1>>CCC1=CC[OH+]N1.[Cl-]  50.2
CCC1(Cl)CCON1>>C=CC(Cl)(CC)NO  10.6
C=CC(=N)C(C)C=C(C)C>>C/C=C/C(C)(C)CC=C=N  10.4
CCCC([O-])(CC=O)OC>>C=C[O-].CCCC(=O)OC  -2.5
CCCC([O-])(CC=O)OC>>CCCC(O)(C[C-]=O)OC  26.1
CCCC([O-])(CC=O)OC>>CCCC(O)(/C=C/[O-])OC  3.3
CCCC([O-])(CC=O)OC>>CCCC([O-])CC(=O)OC  -1.7
CCCC([O-])(CC=O)OC>>[CH2-]C(CCC)(OC)OC=O  27.9
CCCC([O-])(CC=O)OC>>CC[CH-]C(O)(CC=O)OC  38.3
CCCC([O-])(CC=O)OC>>C=C.[CH2-]C(O)(CC=O)OC  59.8
CCN(F)C(C)=C=O>>CC/N=C(/C)C(=O)F  -64.1